Isomers by computed energy, kcal/mol (electronic energies, gas phase; best shapes found; from a machine-learned potential, ±0.5 kcal/mol)

CC1(Cl)CSC1(C)C  0
CC1(C)SC1(C)CCl  1
C=C(C)C(C)(Cl)CS  6

N#CC1=C(/C(Cl)=C(\Cl)Br)NN1  0
N#CC1=C(/C(Cl)=C(/Cl)Br)NN1  0
N#CC1(Cl)NNC1=C=C(Cl)Br  23

C[C@H]1CO[C@@H](O)N1  0
CN1COCC1O  14
CC(O)N1COC1  32
CC1COCN1O  41
C=C(C)N(O)CO  46
CC1COC[NH+]1[O-]  60
CCCOCN=O  61

CCC(Br)C#CCN  0
CCC(Br)/C=C1\CN1  5
NC[C@H]1CC[C@H]2[Br+][C-]12  36